[1,5] hydrogen shift, calculated reaction energy (gas phase, electronic energies; closed-shell steps only; from a machine-learned potential)

(reaction energy; kJ/mol)
C=C1N[SiH2]N=C1Br | Cc1[nH][siH]nc1Br | 64 ± 2
C=C(N)/C=C(\S)CC | CCC(=S)/C=C(\C)N | -38 ± 2
C/C=C(\C#CO)CN | C=CC(=C=CO)CN | -21 ± 2
C=CC(N=O)=C1COC1 | C/C=C(/N=O)C1=COC1 | -20 ± 3
S=C=C=C1C=CCS1 | S=C=Cc1cccs1 | -76 ± 2
C=C=C(O)C(=C)NC | C#C/C(O)=C(\C)NC | -7 ± 2
C/C(C=N)=C/C(C)C | CC(C)=C/C(C)=C\N | 2 ± 2
C=C(C=C(C)C)CN | C=C(C)/C=C(\C)CN | 0 ± 2
C=C/C(=N\C)OCCN | C=N/C(=C\C)OCCN | 34 ± 3
CNCC(F)=C=S | C=[NH+]C/C(F)=C/[S-] | 90 ± 9
NNC1=CC=CC1 | NNC1=CCC=C1 | -1 ± 2
C/C(O)=C\C(C)=C\Cl | C=C(O)/C=C(/C)CCl | 6 ± 2
CC#C/C(=N/O)NO | C=C=C=C(NO)NO | 94 ± 2
CC1(S)CC=NC1=S | CC1(S)C=CN=C1S | 11 ± 2
C=NCC1=CN=CC1 | C=NCC1C=CN=C1 | 8 ± 2